Calculated reactions (gas phase, no zero-point energy; from a machine-learned potential)

Reactions of CC(C)(C)/C=C/S
  CC(C)(C)C1CS1   barrier 2.37 ± 0.09 eV
  CC(C)(C)CC=S   barrier 2.54 ± 0.02 eV
  C#CC(C)(C)C.S   barrier 3.80 ± 0.03 eV

Reactions of CC(=O)O/C=C\S
  CC(=O)[SH+]/C=C\[O-]   barrier 1.77 ± 0.02 eV
  CC(=O)S/C=C\O   barrier 2.13 ± 0.02 eV
  CC(=O)OCC=S   barrier 2.29 ± 0.02 eV
  C=C=O.O=CCS   barrier 2.81 ± 0.02 eV
  C=C=O.O/C=C\S   barrier 3.11 ± 0.02 eV
  C=C(O)O/C=C\S   barrier 3.30 ± 0.02 eV
  C.O=c1occs1   barrier 3.66 ± 0.02 eV